Easiest reactions found, calculated (gas phase, electronic energies; reactants and products apart; closed-shell steps only)

C=C1CCC1CCC
1. C=C=C.C=CCCC; barrier 281 ± 1 kJ/mol, ΔE 136 ± 1 kJ/mol
2. C#CC(CC)CCC; barrier 432 ± 1 kJ/mol, ΔE 29 ± 1 kJ/mol
3. C#CCCCCCC; barrier 456 ± 1 kJ/mol, ΔE 35 ± 1 kJ/mol


C#COOC=O.NC1=CC(N)C1
1. C#COO[C@H](O)N[C@H]1C=C(N)C1; barrier 115 ± 4 kJ/mol, ΔE -40 ± 4 kJ/mol


C/C=C(/CC)CC(C)Cl
1. C/C=C\C(=C/C)CC.Cl; barrier 231 ± 3 kJ/mol, ΔE 78 ± 3 kJ/mol
2. C=CC/C(=C\C)CC.Cl; barrier 234 ± 3 kJ/mol, ΔE 91 ± 3 kJ/mol
3. C=C(CC)CC.C=CCl; barrier 271 ± 3 kJ/mol, ΔE 122 ± 3 kJ/mol
4. C/C=C(/CC)C(C)CCl; barrier 278 ± 3 kJ/mol, ΔE 14 ± 3 kJ/mol
5. C=CC(=C)CC.CCCl; barrier 315 ± 9 kJ/mol, ΔE 98 ± 3 kJ/mol
6. CC[C@H]1C[C@@H](Cl)C[C@H]1C; barrier 455 ± 3 kJ/mol, ΔE -52 ± 3 kJ/mol